Calculated reactions, lowest barriers found (gas phase, electronic energies; relative to separate molecules; products apart, ions in contact; closed-shell steps only)

CNC1=C(OC)C1
→ C=C([C]NC)OC: activation energy 16.1 ± 0.5 kcal/mol; reaction energy -12.9 ± 0.5 kcal/mol
CC1(N)CC(S)=C1F
→ C=C(S)/C(F)=C(\C)N: activation energy 27.4 ± 0.6 kcal/mol; reaction energy -8.3 ± 0.6 kcal/mol
→ C=C(S)/C(F)=C(/C)N: activation energy 39.1 ± 0.6 kcal/mol; reaction energy -7.4 ± 0.6 kcal/mol
→ CC1=C(F)C(=S)C1.N: activation energy 48.1 ± 0.6 kcal/mol; reaction energy +11.2 ± 0.6 kcal/mol
→ CC(C)(N)C(F)=C=S: activation energy 70.9 ± 0.6 kcal/mol; reaction energy +5.8 ± 0.6 kcal/mol
→ CC1=C(F)C(N)(S)C1: activation energy 76.7 ± 0.6 kcal/mol; reaction energy +1.3 ± 0.6 kcal/mol
CCCS[C@@](C)(Br)[C@H]([SiH3])N=S
→ CCCSC(C)(Br)/C=N\S[SiH3]: activation energy 32.7 ± 2.1 kcal/mol; reaction energy -27.8 ± 2.1 kcal/mol
→ CCCS[C@@](C)(Br)[C@@H]1[SiH2]N1S: activation energy 37.6 ± 2.1 kcal/mol; reaction energy -13.2 ± 2.1 kcal/mol
→ CCCSC(C)(Br)/C([SiH3])=N/S: activation energy 42.9 ± 2.1 kcal/mol; reaction energy -17.3 ± 2.1 kcal/mol
→ C/C(Br)=C(/[SiH3])N=S.CCCS: activation energy 47.8 ± 2.1 kcal/mol; reaction energy +15.4 ± 2.2 kcal/mol
CCN(N)SS.N=NC1(F)NS1
→ CCN(N)S[S-].N=[NH+]C1(F)NS1: activation energy 32.2 ± 2.2 kcal/mol; reaction energy +18.2 ± 2.2 kcal/mol
→ CCNN.FC1(/N=N\SS)NS1: activation energy 48.5 ± 2.2 kcal/mol; reaction energy +6.9 ± 0.8 kcal/mol
CC1=CNNS1.O=CPC1CS1
→ C[C@@H]1SNN[C@H]1O/C=P/[C@@H]1CS1: activation energy 22.8 ± 0.9 kcal/mol; reaction energy -10.5 ± 0.8 kcal/mol
→ C[C@@]1([C@H](O)P[C@@H]2CS2)C=NNS1: activation energy 25.8 ± 0.9 kcal/mol; reaction energy -27.0 ± 0.9 kcal/mol
→ C=C1SNN[C@@H]1[C@@H](O)P[C@@H]1CS1: activation energy 26.9 ± 0.8 kcal/mol; reaction energy -16.6 ± 0.8 kcal/mol
→ CC1=CN([C@@H](O)P[C@@H]2CS2)NS1: activation energy 29.4 ± 0.8 kcal/mol; reaction energy -16.9 ± 0.8 kcal/mol
→ C[C@@]1(OCP[C@H]2CS2)C=NNS1: activation energy 33.9 ± 0.8 kcal/mol; reaction energy -18.8 ± 0.8 kcal/mol
→ CC1=CN(C=O)NS1.PC1CS1: activation energy 49.1 ± 0.8 kcal/mol; reaction energy -12.4 ± 0.8 kcal/mol
ClC1CN[SiH2]1.ClN1CC=CO1
→ Cl[C@@H]1CN[Si@@H]1[C@H]1CON(Cl)C1: activation energy 33.3 ± 1.0 kcal/mol; reaction energy -35.5 ± 0.8 kcal/mol
→ Cl[C@@H]1CN([C@@H]2CCN(Cl)O2)[SiH2]1: activation energy 46.0 ± 0.8 kcal/mol; reaction energy -28.0 ± 0.8 kcal/mol
→ C=CCN(Cl)O[Si@@H]1NC[C@@H]1Cl: activation energy 48.9 ± 0.8 kcal/mol; reaction energy -45.5 ± 0.8 kcal/mol
C=C1SCSS1.NB1CC1N
→ C[C@@]1(NB2C[C@@H]2N)SCSS1: activation energy 70.5 ± 2.2 kcal/mol; reaction energy -18.1 ± 0.8 kcal/mol
→ N[C@@H]1CB1NC[C@@H]1SCSS1: activation energy 82.2 ± 0.8 kcal/mol; reaction energy -16.3 ± 0.8 kcal/mol
COCC(C)(N)C=S
→ COCC(=N)CCS: activation energy 67.2 ± 0.6 kcal/mol; reaction energy -2.7 ± 0.6 kcal/mol
→ C=C(C=S)COC.N: activation energy 68.2 ± 0.6 kcal/mol; reaction energy +14.3 ± 0.6 kcal/mol